Isomers, calculated energies in kJ/mol (electronic energies, gas phase; best shapes found; ±3 kJ/mol)

C/N=C(\C)C(=O)C(=O)F  0
C/N=C(/C)C(=O)C(=O)F  24
CC1=C(C(=O)F)ON1C  200
C=C1/C(=C(\O)F)ON1C  322

O=C1NCCN1  0
OC1N=CCN1  123
ON1C=NCC1  261
C1CN2OC2N1  300

CN1/C(=N/O)SC(=O)C1O  0
CN1[C@H](N=O)SC(=O)[C@H]1O  102
CNC(N=O)SC(=O)C=O  170

CC[C@H](Cl)C[C@@H](C)C(=O)Br  0
CC[C@H]1C[C@H](Cl)[C@](C)(Br)O1  22
CC[C@H]1C[C@@H](C)[C@@](Cl)(Br)O1  37